Computed reactions and their energies (gas phase, electronic energies; reactants and products apart; closed-shell steps only)

Start: CN(C=N)CS.NO/C(Cl)=C/O

| product | reaction energy (kJ/mol) |
|---|---|
| CN(CS)CNC(Cl)(C=O)ON | -50 ± 4 |

---

Start: N#CC1(C#N)CC2CN2S1

| product | reaction energy (kJ/mol) |
|---|---|
| CC1=NSC(C#N)(C#N)C1 | -122 ± 3 |
| C=C1CC(C#N)(C#N)SN1 | -66 ± 3 |
| N#CC(S)(C#N)CC1C=N1 | 54 ± 3 |
| N#CC1(C#N)CC2[CH-][NH+]2S1 | 228 ± 3 |
| N#C[C@@]12[C]N[C@H]3[C@@H](C1)N3S2 | 81 ± 3 |
| C=C1CN1SC(=C=N)C#N | 168 ± 3 |

---

Start: O=C=CC(Br)Br.O=CO

| product | reaction energy (kJ/mol) |
|---|---|
| O=CO/C(O)=C/C(Br)Br | -43 ± 3 |
| O=COC(=O)CC(Br)Br | -106 ± 3 |
| O=C1O[C@@H](O)[C@@H]1C(Br)Br | -69 ± 3 |
| O=C(/C=C\Br)OC(O)Br | -60 ± 3 |
| O=CC(C(=O)O)C(Br)Br | -101 ± 3 |

---

Start: C=C(NC)C(=O)B(C)OC

| product | reaction energy (kJ/mol) |
|---|---|
| C=[NH+]/C(C)=C(/[O-])B(C)OC | 64 ± 3 |
| C/N=C(/C)C(=O)B(C)OC | 24 ± 3 |
| C=C=NC.CBOC.[C-]#[O+] | 170 ± 3 |
| CNC1(C)COB(C)C1=O | -37 ± 3 |

---

Start: CC1=C[C@@H](C)[C@@](C)(O)O1

| product | reaction energy (kJ/mol) |
|---|---|
| CC(=O)C(C)/C=C(/C)O | 5 ± 2 |
| C.CC1=CC(C)C(=O)O1 | -1 ± 2 |

---

Start: C#CC1(C)CCCO1

| product | reaction energy (kJ/mol) |
|---|---|
| C=C=C(C)CCC=O | -14 ± 1 |
| CC1=C=COCCC1 | 47 ± 1 |
| C#CC(=C)CCCO | 42 ± 1 |
| C#C/C(C)=C\CCO | 27 ± 1 |